Lowest calculated barriers found (gas phase, electronic energies; relative to separate molecules; from a machine-learned potential, ±0.8 kcal/mol)

Reactions of Br.OB(O)c1ccccn1
- OB(O)C1(Br)C=CCC=N1: activation energy 36.0 kcal/mol, ΔE = 15.1 kcal/mol
- OB(O)C1=NC(Br)C=CC1: activation energy 36.4 kcal/mol, ΔE = 13.5 kcal/mol
- OB(O)[C@H]1C=C[C@H](Br)C=N1: activation energy 40.5 kcal/mol, ΔE = 15.9 kcal/mol
- OB(O)C1(Br)CC=CC=N1: activation energy 42.5 kcal/mol, ΔE = 13.9 kcal/mol
- OB(O)C1=CC(Br)CC=N1: activation energy 44.7 kcal/mol, ΔE = 10.9 kcal/mol
- OB(O)[C@H]1N=CC=C[C@@H]1Br: activation energy 46.1 kcal/mol, ΔE = 15.0 kcal/mol
- OB(O)C1=CCC=CN1Br: activation energy 56.3 kcal/mol, ΔE = 36.8 kcal/mol
Reactions of Br.CN(C)c1ccccn1
- CN(C)C1=NCC=CC1Br: activation energy 37.4 kcal/mol, ΔE = 10.8 kcal/mol
- CN(C)C1=NCC(Br)C=C1: activation energy 46.9 kcal/mol, ΔE = 8.7 kcal/mol
- CN(C)[C@H]1N=CC=C[C@@H]1Br: activation energy 59.2 kcal/mol, ΔE = 21.2 kcal/mol